Calculated reaction path (gas phase, no zero-point energy; from a machine-learned potential, ±5 kJ/mol)

C=CC(O)[Se]C → C=CC=O.C[SeH]

Reactant (Å):
C -0.064 -2.694 0.436
C -0.131 -1.455 0.918
C -0.372 -0.250 0.073
Se 1.315 0.770 0.026
C 0.646 2.208 -1.098
O -1.442 0.543 0.529
H 0.128 -3.538 1.082
H -0.196 -2.894 -0.620
H 0.004 -1.271 1.979
H -0.616 -0.527 -0.950
H -0.275 2.593 -0.675
H 0.482 1.846 -2.109
H 1.408 2.982 -1.103
H -1.206 0.881 1.398

Transition state (Å), 187 kJ/mol above it:
C -0.390 -2.706 0.181
C -0.346 -1.492 0.773
C -1.074 -0.406 0.203
Se 1.535 1.000 0.532
C 1.036 2.180 -0.947
O -1.303 0.729 0.764
H 0.109 -3.560 0.612
H -0.908 -2.847 -0.758
H 0.163 -1.329 1.711
H -1.638 -0.595 -0.708
H -0.036 2.127 -1.123
H 1.580 1.878 -1.836
H 1.309 3.199 -0.685
H -0.356 1.017 1.168

Product (Å), at 35 kJ/mol:
C -0.794 -2.743 -0.010
C -0.776 -1.542 0.575
C -1.530 -0.430 -0.018
Se 2.102 1.158 0.820
C 1.390 2.169 -0.688
O -1.568 0.690 0.441
H -0.249 -3.584 0.389
H -1.365 -2.903 -0.917
H -0.212 -1.338 1.474
H -2.077 -0.681 -0.944
H 0.392 1.816 -0.924
H 2.061 1.980 -1.520
H 1.378 3.227 -0.457
H 0.933 1.378 1.667

Bond lengths, start to saddle to product (Å; atoms in order): C3–Se4 1.97, 2.98, 4.05; O6–H14 0.96, 1.07, 2.87; Se4–H14 2.87, 1.99, 1.46